Computed reactions and their energies (gas phase, electronic energies; products apart; from a machine-learned potential, ±0.5 kcal/mol)

reactant: CON=C=C(F)Cl
product: C=O.N#CC(F)Cl
reaction energy: -48.8 kcal/mol

* * *

reactant: N/C(Cl)=C(\N)CP
product: Cl.N=C=C(N)CP
reaction energy: 32.0 kcal/mol